Calculated barriers (electronic energies, gas phase; relative to separate molecules; closed-shell steps only; ±0.03 eV)

# C=CN(C)PF.NC=C1CC1

| product | barrier (eV) |
|---|---|
| CC(N(C)PF)C1(C=N)CC1 | 1.48 |
| CN(CCNC=C1CC1)PF | 2.54 |
| C=CN(C)P(F)C1(CN)CC1 | 3.10 |

# C=CC(SC(=C)C)C(C)=N

| product | barrier (eV) |
|---|---|
| CC(=N)/C=C/CCC(C)=S | 0.89 |
| C=C=CC(C)=N.CC(C)=S | 2.29 |
| C#CC.C=CC(S)C(C)=N | 3.73 |

# NN1CCC1CO

| product | barrier (eV) |
|---|---|
| [NH3+]N1CC[C-]1CO | 3.24 |
| C=C1CCN1N.O | 3.73 |
| C=O.NN1CCC1 | 4.38 |